Loss of hydrogen sulfide, calculated barrier and reaction energy (electronic energies, gas phase; products apart; closed-shell steps only)

(barrier, reaction energy; kcal/mol)
CP1CCC(S)C1=O | CP1CC=CC1=O.S | 69.0 ± 2.1 | +15.9 ± 0.6
N#CCC(=O)C=C=C(O)S | N#CCC(=O)C=C=C=O.S | 49.2 ± 0.7 | +19.2 ± 0.7
CCP/C(C)=C(\N)S | CCPC(C)=C=N.S | 59.9 ± 0.6 | +25.8 ± 0.6
CCC(F)CCCS | C=CCC(F)CC.S | 75.5 ± 0.6 | +21.2 ± 0.6
C=CC1(S)OCC[SiH2]1 | C=CC1=[SiH]CCO1.S | 58.9 ± 0.6 | +36.3 ± 0.6
CC1(S)CCCO1 | CC1=CCCO1.S | 50.2 ± 0.5 | +18.9 ± 0.5
CC[C@]1([C@H](S)CS)O[C@@H]1F | C=C(S)[C@@]1(CC)O[C@@H]1F.S | 74.4 ± 0.7 | +20.8 ± 0.7
CC[C@H](C)C[C@](C)(S)CN | CCC(C)C/C(C)=C/N.S | 65.3 ± 0.7 | +13.4 ± 0.7
C=C=NC(C)(C)CCS | C=C=NC(C)(C)C=C.S | 73.1 ± 0.7 | +21.8 ± 0.6
C=C(C)[C@H](C)O[C@@](O)(S)Br | C=C(C)C(C)OC(=O)Br.S | 38.7 ± 0.7 | -6.5 ± 0.7
CC[C@H](C)C[C@](C)(S)CN | CCC(C)/C=C(\C)CN.S | 63.8 ± 0.7 | +17.5 ± 0.7
CC(C)CC(C)(N)S | CC(=N)CC(C)C.S | 37.8 ± 0.6 | +12.6 ± 0.6